Isomers, calculated energies in kJ/mol (electronic energies, gas phase; best shapes found; ±3 kJ/mol)

CC1CC(=O)C(O)=C1F  0
OC1=C(O)[C@]2(F)C[C@@H]2C1  119
O=C1CC(/C(F)=C/O)C1  124
C=C/C(F)=C(/O)C(=C)O  133
O[C@]12CC=C(F)[C@@]1(O)C2  144
OC1=C(F)[C@@H]2C[C@@]1(O)C2  209